Calculated barriers (gas phase, no zero-point energy; from a machine-learned potential)

C=C(C)C(C)C(=O)Cl
* C/C=C(/C)CCl.[C-]#[O+], barrier 54.2 ± 0.6 kcal/mol
* C[C@@H]1C[C@]1(C)C(=O)Cl, barrier 67.6 ± 0.6 kcal/mol
* C=C(C)C(C)(Cl)C=O, barrier 68.5 ± 0.6 kcal/mol
* C=C1C[C@@](O)(Cl)[C@H]1C, barrier 72.6 ± 2.1 kcal/mol
* C=C1C[C@@](O)(Cl)[C@@H]1C, barrier 72.6 ± 0.6 kcal/mol